Calculated barriers (electronic energies, gas phase; closed-shell steps only)

**COC/C(=C\O)N(C)C**
→ C=C(C=O)N(C)C.CO: barrier 155 ± 3 kJ/mol
→ C=C(CO)N(C)C.C=O: barrier 231 ± 3 kJ/mol

**CBSC#CS(=O)ON**
→ CBSC#CSO.N=O: barrier 127 ± 3 kJ/mol

**C=C(C)/C(N)=N/CN=C=CS**
→ C=C(C)/C(N)=N/C/N=C/C=S: barrier 240 ± 9 kJ/mol
→ C#C/N=C\N=C(/N)C(=C)C.S: barrier 270 ± 3 kJ/mol
→ CC1CN(CN=C=CS)C1=N: barrier 373 ± 9 kJ/mol